Easiest reactions found, calculated (gas phase, electronic energies; products apart; from a machine-learned potential, ±0.7 kcal/mol)

Start: O=C1NC(C(=S)Br)=C1O

| product | barrier (kcal/mol) | reaction energy (kcal/mol) | kind |
|---|---|---|---|
| O=C1N/C(=C(/S)Br)C1=O | 7 | -11 | [1,5] hydrogen shift |
| Br.O=C1NC(=C=S)C1=O | 21 | 13 | loss of hydrogen bromide |
| N=C(C(=S)Br)C(O)=C=O | 25 | 8 | ring opening |
| [O-]C1=C(C(=S)Br)[NH+]=C1O | 46 | 24 | [1,4] hydrogen shift |
| OC1=NC(C(=S)Br)=C1O | 74 | 26 | [1,3] hydrogen shift |


Start: C[C@@H]1OCCN[C@H]1O

| product | barrier (kcal/mol) | reaction energy (kcal/mol) | kind |
|---|---|---|---|
| CC(C=O)OCCN | 42 | 13 |  |
| CC1C=NCCO1.O | 54 | 13 | loss of water |
| CC1=CNCCO1.O | 60 | 13 | loss of water |
| C=CC(O)NCCO | 74 | 18 |  |
| CCOCCNC=O | 88 | -4 |  |
| C/C=C(\O)NCCO | 93 | 9 |  |


Start: CC(O)(O)C(N)(F)C#N

| product | barrier (kcal/mol) | reaction energy (kcal/mol) | kind |
|---|---|---|---|
| CC(=O)C(N)(F)C#N.O | 50 | 12 | loss of water |
| CC(=O)O.N=C=C(N)F | 52 | 36 | loss of acetic acid |
| CC(O)(O)C(=N)C#N.F | 54 | 13 | loss of hydrogen fluoride |
| C=C(O)C(N)(F)C#N.O | 77 | 24 | loss of water |
| C[C@@]1(O)OC(=N)[C@]1(N)F | 81 | 11 |  |


Start: O=C1CC(OC(F)(F)F)C(=O)N1

| product | barrier (kcal/mol) | reaction energy (kcal/mol) | kind |
|---|---|---|---|
| O=C1N=C(O)CC1OC(F)(F)F | 54 | 15 | [1,3] hydrogen shift |
| O=C1CC(OC(F)(F)F)C(O)=N1 | 56 | 16 | [1,3] hydrogen shift |
| O=C1C=CC(=O)N1.OC(F)(F)F | 65 | 11 |  |
| O=C(F)F.O=C1CC(F)C(=O)N1 | 74 | 11 |  |
| O=C1NC(O)=CC1OC(F)(F)F | 79 | 23 | [1,3] hydrogen shift |
| O=C1CC(OC(F)(F)F)=C(O)N1 | 81 | 23 | [1,3] hydrogen shift |
| NC(=O)C(C=C=O)OC(F)(F)F | 83 | 30 |  |
| N=C1OC(=O)CC1OC(F)(F)F | 87 | 18 | [1,3] shift of a group |
| NC(=O)CC(=C=O)OC(F)(F)F | 88 | 37 |  |
| CC(OC(F)(F)F)C(=O)N=C=O | 111 | 15 |  |
| O=C=NC(=O)CCOC(F)(F)F | 113 | 14 |  |